Calculated relative energies of isomers, kcal/mol (gas phase, electronic energies; best shapes found; from a machine-learned potential, ±0.6 kcal/mol)

O=C(CO)CS < C=C(O)C(O)S < OC/C(O)=C\S < OC1(CS)CO1
0.0, 9.0, 10.5, 19.2

C=C(OC)/C(C)=C(/C)C=O < COC1=C(C)C(C)(C=O)C1 < C=C1C(OC)=CC1(C)CO < COC1=C[C@]2(C)CO[C@]12C < COC1=C[C@]2(C)[C@H](O)[C@]12C < C=C1[C@]2(C)C[C@@]1(OC)[C@@H]2O
0.0, 6.5, 19.3, 26.1, 34.4, 36.6

C[C@H]1CC[SiH2]O[C@H]1C < C[C@H]1CC[SiH2][C@@]1(C)O < CC(=O)C(C)CC[SiH3] < C=C(O)C(C)CC[SiH3]
0.0, 30.8, 34.4, 45.3

COC1=NC(C)N=C1C < COC1=NC(C)C(C)=N1 < C/C=N/C1(OC)N=C1C
0.0, 0.8, 49.8

CC1(N=O)CNCO1 < [CH2-]/[N+](CC(C)=O)=N\O < CC12CN(CO1)N2O
0.0, 20.1, 26.1

CCC1(C)S/C1=C/N < CCC(C)(S)C=C=N < CCC(C)=C=C(N)S < CCC(C)(S)C#CN < CC[C@]1(C)S[C@H]1[C]N ≈ CC[C@]1(C)S[C@@H]1[C]N
0.0, 1.7, 7.5, 13.9, 18.3, 18.3